Loss of propene, calculated reaction energy (gas phase, electronic energies; products apart; closed-shell steps only; ±0.6 kcal/mol)

reaction energy in kcal/mol
C/C(O)=C(\Cl)OC(C)C | C=CC.CC(O)C(=O)Cl | 5
CCCO/C(=C\F)OC | C=CC.COC(=O)CF | -14
CCCCC(=S)C=N | C=C(S)C=N.C=CC | 27
COC(=C=S)SC(C)C | C=CC.COC(S)=C=S | 28
CCC/N=C(/CC)C(C)O | C=CC.CCC(=N)C(C)O | 13
CCCSCC=N | C=CC.N=CCS | 24
CCCNC(S)OC | C=CC.COC(N)S | 18
C=C(C)CNOC(C)=O | C=CC.C=NOC(C)=O | 20
C=C(C)C(=O)NCC | C=CC.CCN=C=O | 20
COC(CF)CC(C)C | C=CC.COC(C)CF | 24